Calculated relative energies of isomers, kJ/mol (gas phase, no zero-point energy; best shapes found; from a machine-learned potential)

isomer,energy
C/C(Cl)=C1\COC(C)(N)N1C,0
CN/C(COC(C)=N)=C(/C)Cl,21 ± 3
C/N=C(/COC(C)=N)C(C)Cl,28 ± 3

isomer,energy
Nc1cc(F)on1,0
NC1=N[C@]2(F)O[C@H]12,142 ± 2
NC1=CC2(F)ON12,245 ± 2

isomer,energy
COC(=C=S)C(C)F,0
COSC#CC(C)F,76 ± 2
CC=C=C(F)SOC,89 ± 2

isomer,energy
ClC1CCSSS1,0
ClCC1CSSS1,20 ± 2
S=S1SCCC1Cl,68 ± 2
S=C(Cl)CCSS,77 ± 2
C=CC(Cl)SSS,87 ± 2
S=[SH]CCC(=S)Cl,167 ± 2

isomer,energy
C/C=C(/CC)C[SiH2]N,0
C=C(CC)C(C)[SiH2]N,7 ± 2
CCC(=N)C(C)[SiH2]C,47 ± 2
CC[C@]1(N)C[SiH2][C@@H]1C,95 ± 2

isomer,energy
C=NO[C@H]1C[C@H](S)C1=O,0
O/N=C/OC1=CCC1S,37 ± 3
C=C/C(=C/S)OCN=O,86 ± 3
O=NCO[C@]12CC[C@H]1S2,102 ± 3
O=NCOC1=CCC1S,114 ± 3
[O-]NCOC1=CCC1=[SH+],229 ± 9